Calculated reactions, lowest barriers found (gas phase, electronic energies; reactants and products apart; closed-shell steps only; machine-learned potential)

O/C=C/P.OC=C=NCO
1. O=C/C=N/CO.O=CCP; barrier 1.29 ± 0.03 eV, energy change -1.31 ± 0.03 eV
CC1=C(OC(N)(O)O)CC1
1. CC1=C(O)CC1.NC(=O)O; barrier 0.91 ± 0.03 eV, energy change -0.47 ± 0.03 eV
2. CC1=C(OC(=O)O)CC1.N; barrier 1.56 ± 0.03 eV, energy change -0.20 ± 0.03 eV  (loss of ammonia)
3. C=C(C)C(=C)OC(N)(O)O; barrier 1.69 ± 0.03 eV, energy change -0.34 ± 0.03 eV  (ring opening)
4. CC1=C(O)CC1.N=C(O)O; barrier 1.88 ± 0.03 eV, energy change 0.34 ± 0.03 eV
CC[C@@](C)(C=N)[C@H](C)C#CS
1. CC=C=CS.CCC(C)=C=N; barrier 3.02 ± 0.03 eV, energy change 1.22 ± 0.03 eV
CN(C)C1(F)C=NC=C1F
1. CN(C)C1=C(F)C=NC1F; barrier 1.16 ± 0.03 eV, energy change -0.38 ± 0.03 eV  ([1,5] shift of a group)
2. CN(C)C1=CN=CC1(F)F; barrier 1.56 ± 0.03 eV, energy change -0.42 ± 0.03 eV  ([1,5] shift of a group)
3. CN(C)C1N=CC(F)=C1F; barrier 1.60 ± 0.03 eV, energy change -0.08 ± 0.03 eV  ([1,5] shift of a group)
4. CN1C[C@@H]2N=C[C@@]1(F)[C@H]2F; barrier 2.47 ± 0.03 eV, energy change -0.63 ± 0.03 eV
5. C=NC.Fc1c[nH]cc1F; barrier 2.56 ± 0.03 eV, energy change 0.15 ± 0.03 eV
CN1C=CC[SiH2]O1
1. C=C/C=N/C.O=[SiH2]; barrier 0.82 ± 0.02 eV, energy change 0.55 ± 0.02 eV  (retro-[4+2] cycloaddition)
S[C@H]1[C@H]2S[C@@H]12
1. S=C/C=C/S; barrier 1.23 ± 0.02 eV, energy change -1.33 ± 0.02 eV
2. S=C/C=C\S; barrier 1.66 ± 0.09 eV, energy change -1.35 ± 0.02 eV
3. S=CC1[CH-][SH+]1; barrier 1.79 ± 0.02 eV, energy change 1.45 ± 0.02 eV
4. SC1C=CS1; barrier 2.52 ± 0.09 eV, energy change -0.96 ± 0.02 eV
C=C([BH2-]C)C=[OH+]
1. C=C(BC)CO; barrier 0.02 ± 0.02 eV, energy change -1.73 ± 0.02 eV  ([1,3] hydrogen shift)
2. C=CC(O)BC; barrier 0.33 ± 0.02 eV, energy change -1.52 ± 0.02 eV
3. BC(O)C(=C)C; barrier 1.14 ± 0.02 eV, energy change -1.06 ± 0.02 eV
4. BC(C)(C)C=O; barrier 1.39 ± 0.02 eV, energy change -1.64 ± 0.02 eV
C=C(COC)C(C)P(O)O
1. C=C(C)C(C)P(O)O.C=O; barrier 2.08 ± 0.03 eV, energy change 0.21 ± 0.03 eV  (loss of formaldehyde)
2. C=C(CC)COC.O=PO; barrier 2.62 ± 0.03 eV, energy change 0.17 ± 0.03 eV
3. C.C=C(C=O)C(C)P(O)O; barrier 3.89 ± 0.09 eV, energy change -0.34 ± 0.03 eV  (loss of methane)
C[Si](C)(F)C(F)(P)NO
1. C[Si](C)(F)/N=C(/F)P.O; barrier 1.70 ± 0.03 eV, energy change -2.20 ± 0.03 eV  (loss of water)
2. C[Si](C)(F)/C(P)=N\O.F; barrier 1.89 ± 0.03 eV, energy change -0.16 ± 0.03 eV  (loss of hydrogen fluoride)
3. C[Si](C)(F)C(=N)F.OP; barrier 2.15 ± 0.03 eV, energy change -1.51 ± 0.03 eV
4. C[Si](C)(F)/C(F)=N/O.P; barrier 2.54 ± 0.03 eV, energy change 0.37 ± 0.03 eV
N[C@@]12S[C@@H]1C=C2N=C=C(Cl)Br
1. N[C@@]12C=C[C@]1(N=C=C(Cl)Br)S2; barrier 0.76 ± 0.04 eV, energy change 0.17 ± 0.03 eV  ([1,3] shift of a group)
2. N[C@@]12S[C@@H]1[C@@H](Br)/C2=N\C#CCl; barrier 1.66 ± 0.03 eV, energy change -0.39 ± 0.03 eV  ([1,5] shift of a group)
C[C@@H]1[C@@H]2CC(=C=S)[C@H]1C2
1. C=CC1CC=C(C=S)C1; barrier 2.23 ± 0.03 eV, energy change -0.70 ± 0.03 eV
2. CC(=C=S)[C@H]1C=C[C@H]1C; barrier 3.36 ± 0.09 eV, energy change 0.56 ± 0.03 eV
C=C1CC(=S)[C@@H]1[C@@H](F)OC
1. C=C1C[C@@H]2S[C@]12[C@@H](F)OC; barrier 2.22 ± 0.03 eV, energy change 0.13 ± 0.03 eV
2. CO[C@H](F)[C@H]1C(=S)[C@@H]2C[C@H]12; barrier 2.45 ± 0.03 eV, energy change 0.15 ± 0.03 eV
3. C=C(/C=C(/F)OC)CC=S; barrier 2.77 ± 0.03 eV, energy change -0.06 ± 0.03 eV